Retro-[4+2] cycloaddition, calculated (electronic energies, gas phase; products apart)

barrier, reaction energy in kJ/mol
NC1=NOC=CN1O | N#CN.O=C/C=N/O | 118 ± 3 | -105 ± 2
CC1=C2CCOC12 | C=C1C=C1C.C=O | 128 ± 1 | 72 ± 1
FC1=C=C(CBr)COC1 | C=C(C#CF)CBr.C=O | 180 ± 3 | 87 ± 3
N=CNC1=CCCCO1 | C=C.C=CC(=O)NC=N | 202 ± 3 | 88 ± 3
CC1=C(C(N)=S)OCCS1 | C=C.CC(=S)C(=O)C(N)=S | 204 ± 3 | 119 ± 3
CC(=S)[C@H]1CN=CO[C@@H]1C | C/C=C/C(C)=S.C=NC=O | 205 ± 3 | 130 ± 3